[1,3] shift of a group, calculated (gas phase, no zero-point energy; closed-shell steps only)

barrier in kJ/mol
- CC1(C)CC(F)C1=C=O → CC1(C)CC=C1C(=O)F: 192 ± 3
- C/C=C\SCS → CC(C=S)CS: 233 ± 2
- S=C1OCO[C@@H]2C[C@H]12 → O=C1SCO[C@@H]2C[C@H]12: 231 ± 2
- BS/C(=N\CO)SC → BSC(=S)N(C)CO: 261 ± 3
- OC[C@@H](Cl)[C@@H]1OC1=S → O=C1S[C@@H]1[C@H](Cl)CO: 87 ± 2
- CC#CC(Br)C(=O)NC → CNC(=O)C=C=C(C)Br: 197 ± 9